Lowest calculated barriers found (gas phase, electronic energies; products apart; closed-shell steps only; from a machine-learned potential)

product, reaction energy, barrier (kJ/mol)

C#C[C@@H]1C[C@H]1C(C)=O
CC1=CCC=C=CO1	58 ± 1	238 ± 8  ([3,3] sigmatropic shift)
C#CC1CC1.C=C=O	134 ± 1	374 ± 1  (loss of ketene)
C=C1[C@@H]2[C@H]1[C@H]2C(C)=O	59 ± 1	382 ± 8

S=NC1C=CCCC1
SN1[C@@H]2C=CCC[C@@H]21	8 ± 9	110 ± 9
S/N=C1/C=CCCC1	-103 ± 9	212 ± 9  ([1,3] hydrogen shift)
C=CC/C=C\C=N\S	13 ± 9	257 ± 9